Isomers by computed energy, kJ/mol (gas phase, no zero-point energy; best shapes found; ±1.8 kJ/mol)

isomer,energy
COCC(=O)C(O)CC#N,0
COC/C(O)=C(\O)CC#N,39
CO/C=C(/O)C(O)CC#N,45
COC[C@]1(O)O[C@H]1CC#N,73

isomer,energy
C/N=C\C(N)=O,0
CC(=O)/C=N/N,77
C[N+](=N)/C=C/[O-],191
CN(N)C=C=O,207
C=[N+](N)/C=C/[O-],249
CN([NH3+])C#C[O-],414